Easiest calculated reactions found for COCS(C)(=O)=O, by partner (electronic energies, gas phase; reactants and products apart; closed-shell steps only)

| partner | products | barrier (kJ/mol) | reaction energy (kJ/mol) |
|---|---|---|---|
| phosphaethene | C=S(=O)(COC)OPC | 180 ± 3 | +58 ± 3 |
| hydrogen cyanide | C=S(=O)(COC)OC=N | 252 ± 3 | +167 ± 3 |
| nitrone | COCS(=O)OCN(C)OC | 243 ± 3 | +11 ± 3 |
| 1,3-butadiene | C=CC(C)OS(=C)(=O)COC | 283 ± 4 | +146 ± 3 |
| methyl vinyl ether | C=S(=O)(COC)OC(C)OC | 214 ± 3 | +117 ± 3 |
| formonitrile oxide | COCS1(C)(=O)OC=NO1 | 136 ± 3 | +31 ± 3 |
| trimethylamine | C=S(=O)([O-])[N+](C)(C)C.COC | 346 ± 9 | +105 ± 3 |
| hydrogen bromide | COCBr.C[SH](=O)=O | 216 ± 2 | +41 ± 2 |
| diazomethane | N#N.[CH2-][O+](C)CS(C)(=O)=O | 136 ± 3 | +115 ± 3 |
| cyclopentadiene | C=S(=O)(COC)OC1C=CCC1 | 245 ± 4 | +148 ± 4 |
| hydrogen fluoride | COCF.CS(=O)O | 186 ± 2 | +38 ± 2 |
| hydrogen peroxide | COCS(C)(=O)(O)OO | 161 ± 3 | +145 ± 3 |
| silane | COC[SH](C)(=O)O[SiH3] | 180 ± 2 | +125 ± 2 |
| hydroxyborane | COC[SH](C)(=O)OBO | 126 ± 3 | +51 ± 3 |